[1,3] hydrogen shift, calculated (electronic energies, gas phase; closed-shell steps only)

(reaction energy; kJ/mol)
CB(O)C(Cl)=C=C(C)O → CB(O)/C(Cl)=C\C(C)=O: -74 ± 3
CS[C@@H]1C(=O)NC(=O)[C@H]1C(C)=O → CS[C@@H]1C(O)=NC(=O)[C@H]1C(C)=O: 65 ± 4
O=C1NC(=O)[C@@H](C2CC2)[C@@H]1S → O=C1N=C(O)[C@@H](S)[C@@H]1C1CC1: 71 ± 3
O=C1NC(=O)[C@@H](c2ccncc2)[C@@H]1Cl → O=C1N=C(O)[C@@H](Cl)[C@@H]1c1ccncc1: 65 ± 4
CC(=O)N[C@@H]1C(=O)NC(=O)[C@H]1N(C)C → CC(=O)N[C@@H]1C(O)=NC(=O)[C@H]1N(C)C: 73 ± 4
O=C1NC(=O)[C@@H](c2ccco2)[C@H]1CCl → O=C1N=C(O)[C@@H](c2ccco2)[C@H]1CCl: 66 ± 4
COC[C@@H]1C(=O)NC(=O)[C@H]1S → COCC1=C(O)NC(=O)C1S: 79 ± 3
OC(=S)NC(P)C=S → O/C(S)=N\C(P)C=S: 70 ± 2
CO[C@@H]1C(=O)NC(=O)[C@@H]1CCO → CO[C@@H]1C(=O)N=C(O)[C@@H]1CCO: 75 ± 4
C=C1CC(C)=CC1C → CC1=CC(C)=C(C)C1: -30 ± 1
CO/C(=C(/N)Br)C(C)F → CO[C@@H](C(=N)Br)[C@H](C)F: -26 ± 3
C=C=C1N[SiH2]CO1 → C=CC1=N[SiH2]CO1: -130 ± 2
C=CCN(C)C(N)(S)OC → C=CC[NH+](C)C(N)([S-])OC: 36 ± 3
C=C(O)C(N)C(C)=O → C=C(O)/C(N)=C(/C)O: 35 ± 2
CC[C@@H]1C(=O)NC(=O)[C@H]1OC → CC[C@@H]1C(O)=NC(=O)[C@H]1OC: 69 ± 3
CC(C)[C@@H]1C(=O)NC(=O)[C@@H]1F → CC(C)C1=C(O)NC(=O)C1F: 96 ± 3
CS[C@@H]1C(=O)NC(=O)[C@@H]1C(C)=O → CS[C@@H]1C(=O)N=C(O)[C@@H]1C(C)=O: 71 ± 4
N=C(N)C(O)F → NC(N)=C(O)F: 75 ± 2
COC[C@@H]1C(=O)NC(=O)[C@H]1S → COC[C@@H]1C(=O)N=C(O)[C@H]1S: 70 ± 3
C[C@@H]1C(=O)NC(=O)[C@H]1Cl → C[C@@H]1C(O)=NC(=O)[C@H]1Cl: 68 ± 3
CC(=O)[SH+]CCl → C=C(O)[SH+]CCl: 52 ± 2
COC[C@@H]1C(=O)NC(=O)[C@H]1C(F)F → COC[C@@H]1C(=O)N=C(O)[C@H]1C(F)F: 81 ± 4
CS[C@@H]1C(=O)NC(=O)[C@H]1C(=O)O → CS[C@@H]1C(=O)N=C(O)[C@H]1C(=O)O: 74 ± 4
CC1C=C(N)C1(C)C → CC1CC(=N)C1(C)C: -22 ± 2
NC(=S)[SiH2]OC1=NCNC1 → N/C(S)=[SiH]\OC1=NCNC1: 165 ± 3